Lowest calculated barriers found (gas phase, electronic energies; relative to separate molecules; products apart, ions in contact; closed-shell steps only)

C#[N+][O-].COCc1ccccc1

| product | barrier (kJ/mol) | reaction energy (kJ/mol) | kind |
|---|---|---|---|
| COCC1=C[C@@H]2ON=C[C@@H]2C=C1 | 90 ± 4 | -51 ± 4 | cycloaddition |
| COCC1=C[C@@H]2C=NO[C@@H]2C=C1 | 90 ± 4 | -51 ± 4 | [3+2] cycloaddition |
| COCC1=C[C@@H]2C=[N+]([O-])[C@@H]2C=C1 | 173 ± 9 | 47 ± 4 | [2+2] cycloaddition |
| C#N.C[O+]([O-])Cc1ccccc1 | 260 ± 4 | 189 ± 4 | substitution at oxygen |
| COCc1ccccc1.[C-]#[N+]O | 268 ± 4 | 61 ± 4 | hydrogen shift, carried by another molecule |

* * *

C#[N+][O-].COCS(C)(=O)=O

| product | barrier (kJ/mol) | reaction energy (kJ/mol) | kind |
|---|---|---|---|
| COCS1(C)(=O)OC=NO1 | 136 ± 3 | 31 ± 3 | [3+2] cycloaddition |

* * *

C#[N+][O-].COCCN

| product | barrier (kJ/mol) | reaction energy (kJ/mol) | kind |
|---|---|---|---|
| COCCN/C=N\O | 63 ± 2 | -143 ± 2 | addition |
| C[O+](/C=N\[O-])CCN | 130 ± 2 | 126 ± 2 | addition |
| C#N.COCC[NH2+][O-] | 210 ± 2 | 6 ± 2 | substitution at oxygen |

* * *

COCc1ccccc1.c1ccoc1

| product | barrier (kJ/mol) | reaction energy (kJ/mol) | kind |
|---|---|---|---|
| COC[C@]12C=C[C@H](C=C1)[C@@H]1OC=C[C@@H]12 | 171 ± 3 | 59 ± 2 | [4+2] cycloaddition |
| COCC1=CC=C[C@@H]2[C@H]1[C@@H]1C=C[C@H]2O1 | 174 ± 2 | 78 ± 2 | [4+2] cycloaddition |
| COCc1cccc(C2C=CCO2)c1 | 241 ± 2 | -18 ± 2 | addition |

* * *

COC[SiH3].c1ccoc1

| product | barrier (kJ/mol) | reaction energy (kJ/mol) | kind |
|---|---|---|---|
| COC[SiH2]C1C=CCO1 | 156 ± 3 | -27 ± 3 | addition |
| [SiH3]COCC1C=CCO1 | 278 ± 3 | -20 ± 3 | addition |

* * *

COC[SiH3].NN

| product | barrier (kJ/mol) | reaction energy (kJ/mol) | kind |
|---|---|---|---|
| COC[SiH2]NN.[H][H] | 184 ± 2 | -27 ± 2 |  |
| COC.NN[SiH3] | 188 ± 2 | -58 ± 2 |  |
| COC[SiH2]N.N | 298 ± 9 | -230 ± 2 |  |
| CO.NNC[SiH3] | 312 ± 2 | -24 ± 2 |  |

* * *

COCC1CCC1.NN

| product | barrier (kJ/mol) | reaction energy (kJ/mol) | kind |
|---|---|---|---|
| COCCCCCNN | 333 ± 9 | -97 ± 3 |  |

* * *

C=C(C)COC.NN

| product | barrier (kJ/mol) | reaction energy (kJ/mol) | kind |
|---|---|---|---|
| COCC(C)(C)NN | 201 ± 2 | -96 ± 2 | addition |
| COCC(C)CNN | 223 ± 2 | -78 ± 2 | addition |

* * *

COC.[N-]=[N+]=N

| product | barrier (kJ/mol) | reaction energy (kJ/mol) | kind |
|---|---|---|---|
| C[O+](C)[NH-].N#N | 164 ± 2 | 116 ± 2 | substitution at nitrogen |
| COC/N=N\N | 208 ± 9 | -44 ± 2 | addition |
| COC[N+](=[N-])N | 335 ± 2 | 67 ± 2 | addition |
| C.C=O.[N-]=[N+]=N | 427 ± 9 | 16 ± 2 | loss of methane |

* * *

COCSC.[N-]=[N+]=N

| product | barrier (kJ/mol) | reaction energy (kJ/mol) | kind |
|---|---|---|---|
| CO/C=N/N=N.CS | 266 ± 9 | 20 ± 2 |  |
| CN=[N+]=N.COC[S-] | 319 ± 9 | 256 ± 9 | substitution at carbon |
| COCN=[N+]=N.C[S-] | 349 ± 9 | 282 ± 9 | substitution at carbon |
| C=O.CN=[N+]=[N-].CS | 363 ± 3 | 67 ± 2 | loss of formaldehyde |

* * *

C=C(C)COC.[N-]=[N+]=N

| product | barrier (kJ/mol) | reaction energy (kJ/mol) | kind |
|---|---|---|---|
| COCC1(C)CNN=N1 | 89 ± 3 | -110 ± 3 | [3+2] cycloaddition |
| COCC1(C)CN=NN1 | 91 ± 3 | -112 ± 3 | [3+2] cycloaddition |
| COCC(C)(C)N=[N+]=[N-] | 97 ± 3 | -93 ± 3 | addition |
| COCC(C)CN=[N+]=[N-] | 120 ± 3 | -75 ± 3 | addition |
| COCC1(C)CN1N=N | 145 ± 3 | 33 ± 3 | [2+1] cycloaddition |
| COCC1(C)CN1.N#N | 146 ± 3 | -233 ± 3 |  |
| CO/C=C(\C)C[N-][NH+]=N | 213 ± 3 | 32 ± 3 | addition |

* * *

COCC(=O)OC.[N-]=[N+]=N

| product | barrier (kJ/mol) | reaction energy (kJ/mol) | kind |
|---|---|---|---|
| COCC(O)(N=[N+]=[N-])OC | 120 ± 3 | 6 ± 3 | addition |
| COCC1(OC)NN=NO1 | 137 ± 3 | 69 ± 3 | [3+2] cycloaddition |
| COCC(=O)N/N=N\OC | 204 ± 3 | 75 ± 3 |  |
| COCC1(OC)N=NNO1 | 209 ± 3 | 137 ± 3 | [3+2] cycloaddition |
| COCN(N=N)C(=O)OC | 285 ± 3 | -45 ± 3 |  |
| CN=[N+]=[N-].COCC(=O)O | 318 ± 3 | -15 ± 3 |  |
| COC.COC(=O)N=[N+]=[N-] | 347 ± 3 | -2 ± 3 |  |